Hydrogen shift, calculated reaction energy and barrier (gas phase, electronic energies; closed-shell steps only)

reaction energy, barrier in kcal/mol
CCC1=NNCN=C1 → CCC1C=[N+]=CN[N-]1: +12.9 ± 0.6, 38.6 ± 0.6
C=C1CSN=C([C@@H](O)Cl)[C@H]1C → C=C1C[SH+][N-]C(C(O)Cl)=C1C: +30.7 ± 0.8, 41.4 ± 0.8
C#CC1CC(C)=CN(C)N1 → C#CC1C=C(C)[CH-][NH+](C)N1: +47.0 ± 0.7, 53.5 ± 0.7
C1=CC2CSCNN2C=C1 → C1=C[C-]2CSCN[N+]2=CC1: +27.4 ± 0.7, 54.4 ± 0.7
ClC1=NSCC1 → ClC1=CC[SH+][N-]1: +43.0 ± 0.4, 55.5 ± 0.4
[SiH3]OC1CC=CSC1=S → [SiH3]O[C@@H]1C=CC=[S+][C@@H]1[S-]: +40.9 ± 2.1, 58.2 ± 0.6
CCOP1CNOC1 → CCOP1[CH-]O[NH2+]C1: +55.9 ± 0.6, 63.3 ± 0.6
O=C[C@@]1(F)CN([SiH3])O[C@@H]1Br → O=CC1(F)C[NH+]([SiH3])O[C-]1Br: +60.2 ± 0.8, 64.8 ± 0.7
CNC1C=COC1 → CNC1[CH-][O+]=CC1: +48.7 ± 0.5, 71.4 ± 0.5
CC1(C)CNCNN1 → CC1(C)CN[CH-]N[NH2+]1: +71.2 ± 0.6, 75.8 ± 0.6
CC(C=N)CN1CCC1=S → CC(C=N)C[NH+]1CC=C1[S-]: +28.1 ± 0.7, 87.2 ± 0.7
C=COC(C=C)c1ccc(Cl)cc1 → C=CO/C(C=C)=C1\C=CC(Cl)=CC1: +24.1 ± 0.9, 94.2 ± 1.0